Reactions found by calculation (gas phase, electronic energies; relative to separate molecules; from a machine-learned potential)

Clc1c[cH:1]c(-c2ccco2)c[cH:2]1.[CH2:3]=[PH:4] → ClC1=C[C@H:1]2C(c3ccco3)=C[C@@H:2]1[PH:4][CH2:3]2 ([4+2] cycloaddition): formed C1-C3, C2-P4; barrier 17.2 ± 1.0 kcal/mol; energy change -9.8 ± 1.0 kcal/mol


CP(C)[c:1]1cc[cH:2]o1.[CH2:3]=[PH:4] → CP(C)[C@@:1]12C=C[C@@H:2](O1)[PH:4][CH2:3]2 ([4+2] cycloaddition): formed C1-C3, C2-P4; barrier 8.8 ± 0.7 kcal/mol; energy change -18.6 ± 0.7 kcal/mol

CP(C)[c:1]1cc[cH:2]o1.[CH2:3]=[PH:4] → CP(C)[C@@:1]12C=C[C@@H:2](O1)[CH2:3][PH:4]2 ([4+2] cycloaddition): formed C1-P4, C2-C3; barrier 10.2 ± 0.7 kcal/mol; energy change -19.5 ± 0.7 kcal/mol

C=[PH:3].CP(C)[c:1]1cc[cH:2]o1 → C=[P:3][C:1]1(P(C)C)C=C[CH2:2]O1 (addition): broken P3-H4; formed C1-P3, C2-H4; barrier 36.9 ± 0.7 kcal/mol; energy change -4.7 ± 0.7 kcal/mol

C=[PH:3].CP(C)[c:2]1occ[cH:1]1 → C=[P:3][C@@H:1]1C=CO[C@H:2]1P(C)C (addition): broken P3-H4; formed C1-P3, C2-H4; barrier 43.9 ± 2.1 kcal/mol; energy change -6.4 ± 0.7 kcal/mol


CS[c:1]1cc[cH:2]o1.[CH2:3]=[PH:4] → CS[C@:1]12C=C[C@H:2](O1)[CH2:3][PH:4]2 ([4+2] cycloaddition): formed C1-P4, C2-C3; barrier 10.4 ± 0.6 kcal/mol; energy change -20.8 ± 0.6 kcal/mol

CS[c:1]1cc[cH:2]o1.[CH2:3]=[PH:4] → CS[C@:1]12C=C[C@H:2](O1)[PH:4][CH2:3]2 ([4+2] cycloaddition): formed C1-C3, C2-P4; barrier 10.5 ± 0.6 kcal/mol; energy change -21.3 ± 0.6 kcal/mol

C=[PH:3].CS[c:2]1occ[cH:1]1 → C=[P:3][C:2]1(SC)OC=C[CH2:1]1 (addition): broken P3-H4; formed C1-H4, C2-P3; barrier 33.5 ± 0.6 kcal/mol; energy change -9.4 ± 0.7 kcal/mol

C=[PH:3].CS[c:1]1cc[cH:2]o1 → C=[P:3][C@@H:2]1C=C[C@@H:1](SC)O1 (addition): broken P3-H4; formed C1-H4, C2-P3; barrier 34.8 ± 0.7 kcal/mol; energy change -7.0 ± 0.6 kcal/mol

C=[PH:3].CS[c:2]1occ[cH:1]1 → C=[P:3][C@H:1]1C=CO[C@@H:2]1SC (addition): broken P3-H4; formed C1-P3, C2-H4; barrier 40.2 ± 0.7 kcal/mol; energy change -9.8 ± 0.6 kcal/mol


[CH2:3]=[PH:4].c1coc(-[c:1]2cc[cH:2]o2)c1 → C1=C[C@H:2]2O[C@:1]1(c1ccco1)[PH:4][CH2:3]2 ([4+2] cycloaddition): formed C1-P4, C2-C3; barrier 11.1 ± 0.8 kcal/mol; energy change -17.1 ± 0.8 kcal/mol

[CH2:3]=[PH:4].c1coc(-[c:1]2cc[cH:2]o2)c1 → C1=C[C@H:2]2O[C@:1]1(c1ccco1)[CH2:3][PH:4]2 ([4+2] cycloaddition): formed C1-C3, C2-P4; barrier 11.4 ± 0.8 kcal/mol; energy change -17.1 ± 0.8 kcal/mol

[CH2:3]=[PH:4].c1c[cH:1]c(-c2occ[cH:2]2)o1 → C1=C[C@H:1]2C(=C3OC=C[C@H:2]3[PH:4][CH2:3]2)O1 ([4+2] cycloaddition): formed C1-C3, C2-P4; barrier 18.5 ± 0.9 kcal/mol; energy change -10.0 ± 0.8 kcal/mol

C=[PH:3].c1coc(-[c:2]2occ[cH:1]2)c1 → C=[P:3][C:2]1(c2ccco2)OC=C[CH2:1]1 (addition): broken P3-H4; formed C1-H4, C2-P3; barrier 38.0 ± 0.8 kcal/mol; energy change -3.6 ± 0.8 kcal/mol

C=[PH:3].c1coc(-c2c[cH:1][cH:2]o2)c1 → C=[P:3][CH:2]1OC(c2ccco2)=C[CH2:1]1 (addition): broken P3-H4; formed C1-H4, C2-P3; barrier 40.1 ± 0.9 kcal/mol; energy change -7.7 ± 0.8 kcal/mol


[CH2:3]=[PH:4].c1c[cH:2]o[cH:1]1 → C1=C[C@H:2]2O[C@@H:1]1[CH2:3][PH:4]2 ([4+2] cycloaddition): formed C1-C3, C2-P4; barrier 10.1 ± 0.5 kcal/mol; energy change -19.7 ± 0.5 kcal/mol

C=[PH:3].c1c[cH:2]o[cH:1]1 → C=[P:3][CH:1]1C=C[CH2:2]O1 (addition): broken P3-H4; formed C1-P3, C2-H4; barrier 37.1 ± 0.5 kcal/mol; energy change -4.6 ± 0.5 kcal/mol

C=[PH:3].c1c[cH:1][cH:2]o1 → C=[P:3][CH:1]1C=CO[CH2:2]1 (addition): broken P3-H4; formed C1-P3, C2-H4; barrier 45.0 ± 0.5 kcal/mol; energy change -8.0 ± 0.5 kcal/mol


ClC[c:1]1cc[cH:2]o1.[PH3:3] → ClC[C:1]1([PH2:3])C=C[CH2:2]O1 (addition): broken P3-H4; formed C1-P3, C2-H4; barrier 42.4 ± 0.6 kcal/mol; energy change -3.1 ± 0.6 kcal/mol

ClC[c:1]1cc[cH:2]o1.[PH3:3] → ClC[C@@H:1]1C=C[C@@H:2]([PH2:3])O1 (addition): broken P3-H4; formed C1-H4, C2-P3; barrier 43.6 ± 0.6 kcal/mol; energy change -3.4 ± 0.6 kcal/mol

ClCc1c[cH:1][cH:2]o1.[PH3:3] → ClCC1=C[CH:1]([PH2:3])[CH2:2]O1 (addition): broken P3-H4; formed C1-P3, C2-H4; barrier 47.0 ± 2.1 kcal/mol; energy change -6.1 ± 0.6 kcal/mol

ClC[c:2]1occ[cH:1]1.[PH3:3] → ClC[C:2]1([PH2:3])OC=C[CH2:1]1 (addition): broken P3-H4; formed C1-H4, C2-P3; barrier 51.7 ± 0.6 kcal/mol; energy change -6.0 ± 0.6 kcal/mol

ClCc1c[cH:1][cH:2]o1.[PH3:3] → ClCC1=C[CH2:1][CH:2]([PH2:3])O1 (addition): broken P3-H4; formed C1-H4, C2-P3; barrier 54.2 ± 0.6 kcal/mol; energy change -6.2 ± 0.6 kcal/mol


N#CC[c:1]1cc[cH:2]o1.[PH3:3] → N#CC[C:1]1([PH2:3])C=C[CH2:2]O1 (addition): broken P3-H4; formed C1-P3, C2-H4; barrier 42.2 ± 0.7 kcal/mol; energy change -3.3 ± 0.6 kcal/mol

N#CCc1c[cH:1][cH:2]o1.[PH3:3] → N#CCC1=C[CH:1]([PH2:3])[CH2:2]O1 (addition): broken P3-H4; formed C1-P3, C2-H4; barrier 48.6 ± 2.1 kcal/mol; energy change -7.2 ± 0.6 kcal/mol

[PH3:3].c1coc(C[C:1]#[N:2])c1 → c1coc(C[C:1](=[NH:2])[PH2:3])c1 (addition): broken P3-H4; formed C1-P3, N2-H4; barrier 53.9 ± 0.6 kcal/mol; energy change -6.2 ± 0.6 kcal/mol

N#CCc1c[cH:1][cH:2]o1.[PH3:3] → N#CCC1=C[CH2:1][CH:2]([PH2:3])O1 (addition): broken P3-H4; formed C1-H4, C2-P3; barrier 55.0 ± 0.7 kcal/mol; energy change -6.7 ± 0.6 kcal/mol


CC(C)(C)[c:1]1cc[cH:2]o1.[PH3:3] → CC(C)(C)[C@H:1]1C=C[C@H:2]([PH2:3])O1 (addition): broken P3-H4; formed C1-H4, C2-P3; barrier 42.4 ± 0.7 kcal/mol; energy change -2.4 ± 0.7 kcal/mol

CC(C)(C)c1c[cH:1][cH:2]o1.[PH3:3] → CC(C)(C)C1=C[CH:1]([PH2:3])[CH2:2]O1 (addition): broken P3-H4; formed C1-P3, C2-H4; barrier 46.0 ± 2.1 kcal/mol; energy change -6.6 ± 0.7 kcal/mol

CC(C)(C)[c:2]1occ[cH:1]1.[PH3:3] → CC(C)(C)[C@@H:2]1OC=C[C@H:1]1[PH2:3] (addition): broken P3-H4; formed C1-P3, C2-H4; barrier 46.6 ± 2.1 kcal/mol; energy change -5.4 ± 0.7 kcal/mol

CC(C)(C)c1c[cH:1][cH:2]o1.[PH3:3] → CC(C)(C)C1=C[CH2:1][CH:2]([PH2:3])O1 (addition): broken P3-H4; formed C1-H4, C2-P3; barrier 52.5 ± 0.7 kcal/mol; energy change -6.4 ± 0.7 kcal/mol

CC(C)(C)[c:2]1occ[cH:1]1.[PH3:3] → CC(C)(C)[C:2]1([PH2:3])OC=C[CH2:1]1 (addition): broken P3-H4; formed C1-H4, C2-P3; barrier 52.8 ± 0.7 kcal/mol; energy change -3.4 ± 0.7 kcal/mol